Isomers, calculated energies in kcal/mol (gas phase, electronic energies; best shapes found; ±0.5 kcal/mol)

C/C=C(/F)CN(C=O)CC  0.0
CCN1COC(C)=C(F)C1  13.7
CCN(C)/C=C(/F)C(C)=O  14.9

CCO[C@]1(N)C=C(C)[C@H](S)O1  0.0
CCOC(N)(O)/C=C(/C)C=S  10.0
CCO[C@]1(N)O[C@H]1[C@H](C)C=S  26.5

O=C(F)C#CC#CS  0.0
O=C(C#CF)C=C=S  16.1
O=C(S)C#CC#CF  25.6
O=C(C#CF)C#CS  36.1

C=C(F)/C(F)=C/N  0.0
C/C(F)=C(\F)C=N  0.7
C=C(F)/C(F)=C\N  3.0
CC1(F)NC=C1F  18.1
C[C@H](F)[C@]1(F)C=N1  19.2

CC1=CNCO1  0.0
C=[NH+]/C=C(/C)[O-]  8.2
CC1(C=N)CO1  14.7
CC1[C]NCO1  27.2

C[SiH2]c1ccco1  0.0
C[SiH]1C#CCCO1  7.0
C[SiH2]C#CCC=O  25.0
C=C=C(C=O)[SiH2]C  25.0
C[SiH2]C#C/C=C/O  28.5
C[SiH2]C1=C=CCO1  73.3